Calculated barriers (gas phase, electronic energies; relative to separate molecules; closed-shell steps only; from a machine-learned potential)

reaction, barrier (kJ/mol)
[OH+]=C(Cc1ccncc1)O[B-](F)(F)F -> C=C1C=CN=CC1.FB(F)F.O=C=O | 205 ± 4
[OH+]=C(Cc1ccncc1)O[B-](F)(F)F -> FB(F)F.OC(O)=Cc1ccncc1 | 290 ± 4
CCSC(=O)[C@H]1C[C@H]1O -> CCS/C(O)=C/CC=O | 70 ± 3
C=C(C=N)CCO -> C=C(C)C=N.C=O | 209 ± 2
C=C(C=N)CCO -> C=C1CCOC1N | 226 ± 2
C=C(C=N)CCO -> OCCC1=CNC1 | 230 ± 2
C=C(C=N)CCO -> C=CC(=C)C=N.O | 309 ± 2
C=C(C=N)CCO -> N=CC1CCOC1 | 315 ± 2
C=C(C=N)CCO -> N/C=C1\CCOC1 | 361 ± 2
C=C(C=N)CCO -> C#N.C=CCCO | 453 ± 9
C#CC1=CCON1 -> C#C/C(C=C)=[NH+]/[O-] | 127 ± 2
C#CC1=CCON1 -> C#CC(=N)CC=O | 170 ± 9
C#CC1=CCON1 -> C=C=C1C=CON1 | 357 ± 2
CCC1CNO1.NCCNP -> CCC(CNCCN)ONP | 312 ± 3
CN(C)C1=CC1.NC/N=C(\S)Cl -> C[N+](C)=C1CC1.NC/N=C(\[S-])Cl | 0 ± 4
CN(C)C1=CC1.NC/N=C(\S)Cl -> CN(C)C1=C[C@H]1[C@@](S)(Cl)NCN | 74 ± 4